Calculated barriers (gas phase, no zero-point energy; closed-shell steps only)

{
  "reactant": "C=C1[C@@H]2OB(CCC)[C@]12S",
  "reactions_kcal_mol": [
    {
      "product": "C=C1B(CCC)OC=C1S",
      "barrier": 49,
      "error": 1
    }
  ]
}


{
  "reactant": "COc1ccc([C@@H]2C[C@H]2[C@@H]2CO2)cc1",
  "reactions_kcal_mol": [
    {
      "product": "COc1ccc([C@@H]2C[C@H]2CC=O)cc1",
      "barrier": 59,
      "error": 2
    },
    {
      "product": "COc1ccc(C(C)/C=C2/CO2)cc1",
      "barrier": 89,
      "error": 2
    }
  ]
}


{
  "reactant": "CC(C)[C@@H]1C[C@@H]1[SiH3]",
  "reactions_kcal_mol": [
    {
      "product": "CC(C)/C=C/C[SiH3]",
      "barrier": 63,
      "error": 2
    },
    {
      "product": "C=C(C[SiH3])C(C)C",
      "barrier": 71,
      "error": 2
    },
    {
      "product": "C/C([SiH3])=C/C(C)C",
      "barrier": 102,
      "error": 1
    }
  ]
}